Ring closure (ring of 6): 5 computed examples (gas phase, electronic energies; closed-shell steps only)

(barrier, reaction energy; kcal/mol)
C=C(S)/C(Cl)=C(O)/C=C/O → OC1=CC(O)CC(S)=C1Cl: 53.6 ± 2.1, -20.0 ± 0.7
C=NC=C=CN → C1=C[N-]C[NH2+]C=1: 43.5 ± 0.5, +33.5 ± 0.5
C=C=C=C1CC(N)C(C)=N1 → C[C@@]12CC#CC(=N1)C[C@H]2N: 75.4 ± 0.8, +74.5 ± 0.7
C/C=N\C(C)=C=CN → CC1=C=C[NH2+]C(C)[N-]1: 40.7 ± 0.6, +29.4 ± 0.6
O=C=C/N=C1\C=CC1 → O=C1C=NC2=CC1C2: 51.4 ± 0.6, +29.5 ± 0.6